Computed reactant, transition state and product (electronic energies, gas phase; ±0.6 kcal/mol)

C=C[C@H]1BOC[C@]1(C)CN → C[C@H]1NC[C@@]2(C)COB[C@H]12

Start (Å)
C 0.95 -1.44 -2.42
C 1.00 -0.41 -1.58
C 0.87 -0.52 -0.09
B 2.15 -0.09 0.72
O 1.81 0.56 1.86
C 0.38 0.60 1.99
C -0.23 0.34 0.61
C -0.44 1.67 -0.11
C -1.55 -0.39 0.79
N -2.19 -0.72 -0.48
H 0.75 -2.45 -2.07
H 1.12 -1.31 -3.48
H 1.21 0.57 -1.98
H 0.68 -1.58 0.15
H 3.30 -0.26 0.47
H 0.09 -0.17 2.71
H 0.11 1.58 2.40
H -1.17 2.27 0.43
H 0.49 2.24 -0.16
H -0.79 1.53 -1.13
H -2.19 0.21 1.46
H -1.36 -1.33 1.31
H -3.01 -1.29 -0.32
H -2.51 0.12 -0.94

Saddle point (Å), 62.4 kcal/mol above the start
C 0.14 -1.94 -2.00
C 0.10 -0.57 -1.41
C 0.73 -0.40 -0.05
B 2.11 0.05 0.54
O 1.88 0.48 1.82
C 0.46 0.44 2.13
C -0.21 0.50 0.77
C -0.23 1.95 0.27
C -1.56 -0.16 0.49
N -1.44 -0.53 -0.95
H 0.95 -2.55 -1.62
H 0.13 -1.95 -3.09
H 0.24 0.29 -2.07
H 0.64 -1.40 0.42
H 3.22 0.02 0.13
H 0.25 -0.50 2.65
H 0.24 1.28 2.79
H -0.91 2.54 0.88
H 0.76 2.40 0.34
H -0.55 2.02 -0.77
H -2.43 0.47 0.66
H -1.67 -1.08 1.07
H -1.37 -1.64 -1.28
H -2.03 0.02 -1.57

Product (Å), -5.2 kcal/mol from the start
C 0.22 -1.81 -2.10
C -0.08 -0.54 -1.32
C 0.60 -0.47 0.03
B 2.00 -0.14 0.64
O 1.79 0.32 1.91
C 0.36 0.42 2.19
C -0.27 0.53 0.81
C -0.13 1.96 0.30
C -1.65 -0.02 0.47
N -1.52 -0.48 -0.94
H 1.28 -1.87 -2.35
H -0.36 -1.85 -3.02
H 0.20 0.32 -1.94
H 0.39 -1.45 0.51
H 3.12 -0.27 0.26
H 0.05 -0.49 2.70
H 0.22 1.27 2.84
H -0.75 2.63 0.90
H 0.90 2.31 0.36
H -0.46 2.05 -0.74
H -2.45 0.72 0.56
H -1.90 -0.87 1.11
H -0.05 -2.68 -1.50
H -2.04 0.13 -1.56

Changing bonds at start, saddle and product (Å; atoms numbered as listed): N10–H23 1.01, 1.16, 2.71; C1–H23 4.49, 1.70, 1.09; C2–N10 3.39, 1.61, 1.49


C=NCC(C)C#CC → C=NCC(C)=C=CC ([3,3] sigmatropic shift)

Start (Å)
C -1.74 -1.83 0.39
N -1.59 -1.08 -0.62
C -0.31 -1.16 -1.30
C 0.45 0.17 -1.19
C -0.34 1.33 -1.80
C 0.80 0.45 0.21
C 1.06 0.67 1.37
C 1.36 0.97 2.76
H -0.97 -2.53 0.74
H -2.68 -1.80 0.94
H -0.50 -1.36 -2.35
H 0.32 -1.97 -0.90
H 1.38 0.05 -1.75
H -0.57 1.12 -2.84
H 0.23 2.25 -1.74
H -1.28 1.46 -1.26
H 2.22 1.64 2.84
H 1.60 0.05 3.31
H 0.51 1.44 3.25

Saddle point (Å), 32.4 kcal/mol above the start
C -0.84 -1.17 0.87
N -1.33 -0.98 -0.38
C -0.35 -1.13 -1.31
C 0.69 0.32 -1.25
C -0.03 1.45 -1.96
C 0.90 0.47 0.12
C 0.34 0.10 1.21
C 0.41 0.38 2.66
H -0.18 -2.03 1.04
H -1.57 -1.05 1.66
H -0.70 -1.11 -2.34
H 0.40 -1.91 -1.13
H 1.56 -0.05 -1.81
H -0.26 1.17 -2.99
H 0.59 2.35 -1.99
H -0.96 1.68 -1.45
H 1.22 1.07 2.89
H 0.57 -0.54 3.23
H -0.52 0.82 3.01

Product (Å), +1.8 kcal/mol from the start
C -0.86 -1.29 0.81
N -1.43 -1.34 -0.52
C -1.06 -2.30 -1.25
C 1.10 1.14 -1.07
C 0.45 2.32 -1.74
C 0.60 0.51 -0.04
C 0.09 -0.13 0.99
C 0.44 0.22 2.41
H -0.33 -2.22 1.07
H -1.67 -1.17 1.53
H -1.46 -2.37 -2.26
H -0.36 -3.07 -0.92
H 2.04 0.78 -1.49
H 0.26 2.10 -2.79
H 1.10 3.19 -1.70
H -0.50 2.56 -1.26
H 1.14 1.05 2.45
H 0.88 -0.64 2.91
H -0.46 0.50 2.96

Bond lengths, start to saddle to product (Å; atoms in order): C3–C4 1.54, 1.78, 4.07; C1–C7 3.88, 1.76, 1.51


CC(C)(C)C(S)NS → CC(C)(C)C([S-])[NH2+]S ([1,3] hydrogen shift)

Start (Å)
C 0.72 0.87 1.61
C 0.40 -0.06 0.44
C 1.68 -0.39 -0.33
C -0.20 -1.35 1.00
C -0.65 0.61 -0.48
S -0.00 2.23 -1.07
N -1.08 -0.15 -1.63
S -2.36 -1.25 -1.45
H -0.19 1.16 2.13
H 1.37 0.35 2.31
H 1.23 1.77 1.28
H 1.49 -1.10 -1.14
H 2.39 -0.86 0.35
H 2.15 0.50 -0.75
H 0.51 -1.81 1.69
H -0.40 -2.08 0.21
H -1.12 -1.16 1.53
H -1.54 0.81 0.11
H -1.06 2.48 -1.85
H -0.32 -0.53 -2.17
H -3.25 -0.62 -2.23

Saddle point (Å), 30.9 kcal/mol above the start
C 0.74 0.82 1.68
C 0.42 -0.04 0.46
C 1.69 -0.28 -0.34
C -0.16 -1.38 0.93
C -0.64 0.71 -0.34
S -0.20 2.29 -1.13
N -1.07 0.01 -1.63
S -2.53 -0.97 -1.64
H -0.16 1.02 2.27
H 1.46 0.30 2.32
H 1.17 1.77 1.37
H 1.53 -0.96 -1.18
H 2.44 -0.75 0.30
H 2.08 0.66 -0.73
H 0.56 -1.89 1.57
H -0.37 -2.05 0.09
H -1.08 -1.24 1.49
H -1.55 0.80 0.25
H -0.94 1.12 -2.14
H -0.30 -0.56 -1.98
H -3.30 0.04 -2.05

Product (Å), +25.9 kcal/mol from the start
C 0.71 0.83 1.68
C 0.42 -0.00 0.43
C 1.72 -0.24 -0.33
C -0.18 -1.34 0.87
C -0.60 0.81 -0.40
S -0.07 2.33 -1.13
N -1.05 -0.02 -1.66
S -2.49 -1.07 -1.61
H -0.20 1.04 2.23
H 1.39 0.29 2.33
H 1.16 1.78 1.40
H 1.58 -0.90 -1.20
H 2.43 -0.74 0.32
H 2.14 0.70 -0.68
H 0.51 -1.83 1.57
H -0.32 -2.03 0.03
H -1.14 -1.21 1.37
H -1.52 0.89 0.18
H -1.15 0.74 -2.35
H -0.25 -0.58 -1.97
H -3.31 -0.02 -1.49

Bond lengths, start to saddle to product (Å; atoms in order): S6–H19 1.34, 1.71, 2.27; N7–H19 2.64, 1.24, 1.03